Hydrogen shift, calculated (electronic energies, gas phase; closed-shell steps only; machine-learned potential, ±0.6 kcal/mol)

barrier, reaction energy in kcal/mol
CC[C@H]1C[C@@H](C)CCN1 | CC[C@H]1C[C@@H](C)[CH-]C[NH2+]1 | 75 | +70
CB1CCOC1 | C[B-]1=CC[OH+]C1 | 59 | +50
COc1ccc(NC(=O)Nc2ccc(F)cc2)cc1 | COC1=CC/C(=N/C(=O)Nc2ccc(F)cc2)C=C1 | 81 | +26
O=C(O)NC(=O)Nc1ccncc1 | O=C(O)NC(=O)/N=C1\C=CN=CC1 | 89 | +39
CN1C[C@H](N)[C@@H]1O | C[NH+]1C[C-](N)C1O | 83 | +59
C=C1NCC(C)C1(C)C | C=C1[NH2+]C[C-](C)C1(C)C | 84 | +80